Loss of acetylene, calculated (electronic energies, gas phase; reactants and products apart; closed-shell steps only; from a machine-learned potential, ±3 kJ/mol)

(barrier, reaction energy; kJ/mol)
C=CSC=C(C)C>>C#C.CC(C)C=S  267  166
C=CC1(C(=C)C)CSC1>>C#C.CC(C)=C1CSC1  290  152
C=CC/N=C(\CO)OC>>C#C.C=NC(CO)OC  337  199
C=CCC(=O)SCCOC>>C#C.C=C(O)SCCOC  338  248
C=Cc1ccc[nH]1.C=[N+](C)[O-]>>C#C.[CH]N(C)O.c1cc[nH]c1  486  304